Calculated reactions, lowest barriers found (gas phase, electronic energies; products apart; ±0.6 kcal/mol)

From C[C@H](F)O[C@]1(Cl)CN[C@@H]1S

| product | reaction energy (kcal/mol) | barrier (kcal/mol) |
|---|---|---|
| C[C@H](F)O[C@@](Cl)(C=S)CN | -6 | 29 |
| C[C@H](F)O[C@]1(Cl)C[NH2+][C@@H]1[S-] | 14 | 30 |

---

From CC1CN/C1=C\C=O

| product | reaction energy (kcal/mol) | barrier (kcal/mol) |
|---|---|---|
| CC1CN=C1/C=C\O | 4 | 10 |
| C=NC(/C=C\O)=C/C | 7 | 45 |

---

From O=C(OC=S)C1CNN1

| product | reaction energy (kcal/mol) | barrier (kcal/mol) |
|---|---|---|
| O=C1OC([S-])[NH+]2CC1N2 | 12 | 17 |
| C=NN/C=C(\O)OC=S | 6 | 44 |
| O=C=C1CNN1.O=CS | 38 | 45 |